Isomers by computed energy, kcal/mol (gas phase, electronic energies; best shapes found; machine-learned potential, ±0.6 kcal/mol)

CC1=CC=CC(C)(C)C1=O < CC1=CC=CCC(C)C1=O < CC1=CCC=CC(C)C1=O < C[C@H]1C=C[C@@H]2C[C@]2(C)C1=O < C/C=C/C=C\CC(C)=C=O
0, 7, 11, 13, 34

---

NC1(CO)SCNC1=S < NC1(CO)SCN=C1S < N/C(=C\O)C(=S)NCS < N=C(CO)C(=S)NCS < N[C@]12CO[C@@]1(S)NCS2 < OC[C@]12N[C@@]1(S)NCS2 < NC1(CO)[SH+]CN=C1[S-]
0, 7, 8, 10, 23, 34, 40

---

CC(C)(N)CC(=O)C=N < CC(C)(N)/C=C(/O)C=N < CC1(C)CC(O)(C=N)N1
0, 6, 11

---

N=CSCCC(N)=O < NC1(O)CCSC=N1 < NC1=NC(O)SCC1 < N=CSCCC(=N)O
0, 4, 5, 12